Loss of ammonia: 12 computed examples (electronic energies, gas phase; reactants and products apart; closed-shell steps only; ±3 kJ/mol)

barrier, reaction energy in kJ/mol
- C=CCC(N)B(O)/C(C)=C\C → C=C/C=C/B(O)/C(C)=C\C.N: 242, +16
- C=C(CN)C(C)(N)O → C=C(CN)C(C)=O.N: 172, +18
- CC1CC(N)(N)CCO1 → CC1C=C(N)CCO1.N: 308, +67
- COC1=CN1N.NC(O)SSS → COC1=NC1SSS.N.NC=O: 54, -267
- CC(C)(N)CC(N)(O)Cl → CC(C)=CC(N)(O)Cl.N: 274, +85
- CC[C@](N)(NSN)[C@H](N)NO → CCC(N)(/C=N/O)NSN.N: 245, +32
- C[C@H](N)C[C@H](C)Br → C=CCC(C)Br.N: 310, +75
- C=CC(F)(NCN)OC → C=CC(F)(N=C)OC.N: 210, +72
- CC[C@H](N)[C@H](F)OC → C/C=C/C(F)OC.N: 312, +70
- CC(=S)N(C)CCN → C=CN(C)C(C)=S.N: 292, +51
- CCC#CCC(C)(C)N → C=C(C)CC#CCC.N: 305, +77
- N=C(N)C1OCS1 → N.N#CC1OCS1: 288, +69